Isomers, calculated energies in kcal/mol (gas phase, no zero-point energy; best shapes found; from a machine-learned potential, ±0.6 kcal/mol)

isomer,energy
C[C@@H]1OCC[C@](Cl)(CO)S1,0.0
C=C[C@](Cl)(CO)S[C@H](C)O,15.8
CC(S)OCC/C(Cl)=C\O,22.6

isomer,energy
CNC(C=N)OC=O,0.0
CNC1C=NOCO1,40.4
CNC1[C]NOCO1,74.8